Calculated barriers for different R in [R]C=NC ([1,2] hydrogen shift) (gas phase, no zero-point energy; closed-shell steps only; lowest routes found)

R = methyl: C/C=N\C → C[C]NC

| R | barrier (kJ/mol) | reaction energy (kJ/mol) |
|---|---|---|
| cyclopropyl | 327 ± 2 | 119 ± 2 |
| methoxymethyl | 334 ± 2 | 139 ± 2 |
| methyl | 337 ± 1 | 128 ± 1 |
| difluoromethyl | 337 ± 2 | 136 ± 2 |
| H | 346 ± 1 | 150 ± 1 |